Calculated reactions (gas phase, no zero-point energy; relative to separate molecules)

# C#CC.C=CC=C
- CC1=CCC=CC1: barrier 109 ± 1 kJ/mol  ([4+2] cycloaddition)
- C=C=CC(C)C=C: barrier 151 ± 1 kJ/mol  (addition)
- C#CCC/C=C\C: barrier 206 ± 8 kJ/mol  (addition)

# C=CCC(C)(F)C(=O)CC
- C/C=C1/O[C@@H](C)C[C@@]1(C)F: barrier 227 ± 3 kJ/mol
- C=C/C=C(\C)C(=O)CC.F: barrier 269 ± 3 kJ/mol  (loss of hydrogen fluoride)
- C/C=C1/OCCCC1(C)F: barrier 273 ± 3 kJ/mol
- CC[C@@]1(O)CC=C[C@@]1(C)F: barrier 302 ± 9 kJ/mol
- C[C@@H]1C[C@H]2C[C@@](C)(F)[C@@H]1O2: barrier 305 ± 3 kJ/mol
- C[C@@H]1C(=O)[C@](C)(F)C[C@@H]1C: barrier 358 ± 3 kJ/mol
- C=CCC(C)F.CC=C=O: barrier 378 ± 3 kJ/mol
- C[C@@H]1CCC[C@](C)(F)C1=O: barrier 380 ± 3 kJ/mol

# CC[C@@H](C)[C@](C)(P)Cl
- CCC(C)C(C)=P.Cl: barrier 194 ± 2 kJ/mol  (loss of hydrogen chloride)
- C.CCC(C)C(=P)Cl: barrier 365 ± 9 kJ/mol  (loss of methane)
- CC(=P)Cl.CCCC: barrier 367 ± 2 kJ/mol